Lowest calculated barriers found (gas phase, electronic energies; relative to the pair in contact; products in contact)

Start: BrCC1CO1.[OH-]

| product | barrier (kcal/mol) | reaction energy (kcal/mol) | kind |
|---|---|---|---|
| Br[CH-]C1CO1.O | 4.0 ± 0.4 | -1.2 ± 0.4 | hydrogen transfer between molecules |
| OCC1CO1.[Br-] | 5.2 ± 0.5 | -47.5 ± 0.5 | substitution at carbon |
| BrCC1[CH-]O1.O | 9.2 ± 0.4 | 8.1 ± 0.4 | hydrogen transfer between molecules |
| BrC[C-]1CO1.O | 12.0 ± 0.4 | 9.4 ± 0.4 | hydrogen transfer between molecules |

---

Start: CC(=O)NCBr.C[S-]

| product | barrier (kcal/mol) | reaction energy (kcal/mol) | kind |
|---|---|---|---|
| C=NC(C)=O.CS.[Br-] | 7.0 ± 0.6 | -1.6 ± 0.7 | loss of bromide |
| C=C([O-])NCBr.CS | 29.4 ± 0.6 | 23.2 ± 0.6 | hydrogen transfer between molecules |

---

Start: C=C[O-].COCCBr

| product | barrier (kcal/mol) | reaction energy (kcal/mol) | kind |
|---|---|---|---|
| C=COCCOC.[Br-] | 12.4 ± 0.7 | -27.6 ± 0.6 | substitution at carbon |
| C=CO.C=COC.[Br-] | 17.0 ± 0.6 | -31.3 ± 0.7 | loss of bromide |

---

Start: C=C[O-].CC(C)CBr

| product | barrier (kcal/mol) | reaction energy (kcal/mol) | kind |
|---|---|---|---|
| C=COCC(C)C.[Br-] | 9.3 ± 0.7 | -29.3 ± 0.7 | substitution at carbon |
| C=C(C)C.C=CO.[Br-] | 12.5 ± 0.6 | -20.3 ± 0.6 | loss of bromide |

---

Start: CC#[O+].FC(F)(F)c1ccc(CBr)cc1

| product | barrier (kcal/mol) | reaction energy (kcal/mol) | kind |
|---|---|---|---|
| CC1=[O+][C@@H]2C=C(CBr)[C@H]1C=C2C(F)(F)F | 18.2 ± 1.1 | 10.5 ± 1.1 | [4+2] cycloaddition |
| CC(=[OH+])C1C=C(C(F)(F)F)C=C=C1CBr | 77.5 ± 1.1 | 56.7 ± 1.1 | addition |

---

Start: C=C(C)CBr.O=P([O-])(O)O

| product | barrier (kcal/mol) | reaction energy (kcal/mol) | kind |
|---|---|---|---|
| C=C(C)COP(=O)(O)O.[Br-] | 16.7 ± 0.7 | -2.3 ± 0.8 | substitution at carbon |
| CC1(OP(=O)(O)O)CC1.[Br-] | 42.1 ± 0.7 | -16.0 ± 0.8 |  |
| CC(C)(CBr)OP(=O)([O-])O | 57.5 ± 0.7 | -8.2 ± 0.7 | addition |

---

Start: BrCC1CC1.[BH4-]

| product | barrier (kcal/mol) | reaction energy (kcal/mol) | kind |
|---|---|---|---|
| B.CC1CC1.[Br-] | 16.0 ± 0.5 | -15.1 ± 0.6 | loss of bromide |
| B.C=CCC.[Br-] | 31.8 ± 0.6 | -22.2 ± 0.5 | loss of bromide |
| B.C1CCC1.[Br-] | 53.7 ± 0.5 | -16.9 ± 0.5 | loss of bromide |

---

Start: C=CCCBr.C[S-]

| product | barrier (kcal/mol) | reaction energy (kcal/mol) | kind |
|---|---|---|---|
| C=CCCSC.[Br-] | 5.7 ± 0.5 | -33.7 ± 0.6 | substitution at carbon |

---

Start: C=[NH2+].NCCBr

| product | barrier (kcal/mol) | reaction energy (kcal/mol) | kind |
|---|---|---|---|
| C=N.[NH3+]CCBr | 0.4 ± 0.4 | -4.0 ± 0.4 | hydrogen transfer between molecules |
| CC=[NH2+].NCBr | 42.7 ± 0.4 | -6.5 ± 0.4 |  |
| NCC(Br)C[NH3+] | 78.3 ± 0.4 | -15.0 ± 0.4 | addition |

---

Start: BrCC1CC1.C[S-]

| product | barrier (kcal/mol) | reaction energy (kcal/mol) | kind |
|---|---|---|---|
| CSCC1CC1.[Br-] | 7.1 ± 0.5 | -34.1 ± 0.6 | substitution at carbon |
| C=CCCSC.[Br-] | 23.5 ± 0.6 | -42.5 ± 0.6 |  |
| CS.[CH2-]C/C=C/Br | 58.3 ± 0.5 | 52.0 ± 0.5 |  |

---

Start: C#CCCBr.[OH-]

| product | barrier (kcal/mol) | reaction energy (kcal/mol) | kind |
|---|---|---|---|
| C#CCCO.[Br-] | 4.7 ± 0.5 | -47.6 ± 0.5 | substitution at carbon |
| C#CC=C.O.[Br-] | 5.6 ± 0.4 | -47.7 ± 0.5 | loss of bromide |
| C#CC[CH-]Br.O | 9.0 ± 0.4 | 5.1 ± 0.4 | hydrogen transfer between molecules |
| C#C.C=C.[O-]Br | 74.3 ± 0.4 | 39.2 ± 0.4 | loss of acetylene |

---

Start: O=[N+]=O.OCCCBr

| product | barrier (kcal/mol) | reaction energy (kcal/mol) | kind |
|---|---|---|---|
| O=NO.[OH+]=CCCBr | 32.9 ± 2.1 | -35.6 ± 0.6 | hydrogen transfer between molecules |
| O=[N+](CCO)OCBr | 61.4 ± 0.6 | -21.1 ± 0.6 |  |
| N#[O+].OCOCCBr | 70.1 ± 2.1 | -38.6 ± 0.6 |  |